Isomers, calculated energies in kcal/mol (gas phase, no zero-point energy; best shapes found)

isomer,energy
CC(=N)C1CCNC1,0.0
CC1=CCCNCN1,4.7 ± 0.6
C=NCC/C=C(/C)N,12.9 ± 0.6
C=NCCCC(C)=N,13.5 ± 0.6
C=C/C=C(/C)NCN,15.5 ± 0.6
C=N/C(C)=C\CCN,18.8 ± 0.6
C=CC(C)NCN=C,26.8 ± 0.6
C=C1[CH-]CCNC[NH2+]1,66.2 ± 0.6

---

isomer,energy
C1CC[SiH2]OC1,0.0
CC1CCO[SiH2]1,4.8 ± 0.4
C=CCCO[SiH3],28.1 ± 0.4
[SiH3]OCC1CC1,33.3 ± 0.4
C=C([SiH3])CCO,50.3 ± 0.4

---

isomer,energy
C/C=C\[SiH2]OCOC(F)(F)F,0.0
C=CC[SiH2]OCOC(F)(F)F,0.3 ± 0.8
FC(F)(F)OCO[SiH2]C1CC1,6.0 ± 0.8

---

isomer,energy
CO/N=C/Cl,0.0
C/[N+]([O-])=C\Cl,4.5 ± 0.4
CN1OC1Cl,9.0 ± 0.4
CN(O)[C]Cl,21.3 ± 0.4
[CH2-]/[N+](O)=C\Cl,35.9 ± 0.4

---

isomer,energy
CN[Si](O)(S)C=O,0.0
CN(O)[SiH](S)C=O,83.4 ± 0.5
CN(O)[Si@@H]1S[C@@H]1O,91.5 ± 0.5
CN1O[C@@H](O)[Si@@H]1S,92.3 ± 0.5
CN(O)[Si@@H]1S[C@H]1O,93.3 ± 0.5
CN(O)[Si-]1[SH+]C1O,127.2 ± 0.5

---

isomer,energy
CO[SiH](C)Cl,0.0
C[SiH2]OCCl,39.9 ± 0.3
CO[SiH2]CCl,47.3 ± 0.3
COC[SiH2]Cl,51.3 ± 0.3
C[OH+][SiH2][CH-]Cl,116.0 ± 0.4